Calculated start, saddle point and product (gas phase, no zero-point energy; from a machine-learned potential, ±0.6 kcal/mol)

FC(=C=S)N1COCS1 → FC1=NCOCSC1=S ([1,3] shift of a group)

13
reactant, positions in Å
F -0.524 0.836 -2.731
C -0.712 0.420 -1.471
C -1.831 0.708 -0.837
S -3.163 0.972 -0.076
N 0.371 -0.313 -0.967
C 0.080 -1.205 0.134
O -0.006 -0.423 1.317
C 1.036 0.527 1.351
S 1.686 0.643 -0.378
H 0.896 -1.924 0.204
H -0.880 -1.693 -0.003
H 1.859 0.211 1.991
H 0.618 1.471 1.689

13
transition state, 30.5 kcal/mol above the reactant
F -0.647 0.391 -2.904
C -0.695 0.040 -1.612
C -1.653 0.760 -0.900
S -2.964 1.245 -0.262
N 0.172 -0.791 -1.186
C 0.105 -1.215 0.192
O -0.176 -0.181 1.112
C 0.949 0.644 1.330
S 1.550 1.532 -0.099
H 1.061 -1.682 0.436
H -0.694 -1.946 0.305
H 1.773 0.050 1.736
H 0.648 1.384 2.072

13
product, -28.5 kcal/mol relative to the reactant
F -0.880 0.146 -2.846
C -0.542 0.031 -1.559
C -0.659 1.355 -0.860
S -1.730 2.468 -1.349
N -0.165 -1.099 -1.184
C 0.204 -1.433 0.157
O -0.353 -0.626 1.176
C 0.431 0.445 1.569
S 0.606 1.768 0.291
H 1.297 -1.432 0.221
H -0.164 -2.436 0.347
H 1.446 0.143 1.838
H -0.066 0.902 2.419

Changing bonds at start, saddle and product (Å; atoms numbered as listed): N5-S9 1.73, 2.91, 3.31; C3-S9 3.55, 3.39, 1.76


CC(=O)O[C@@H]1CC[C@@H](C)C1 → CC(=O)O.CC1CC=CC1 (loss of acetic acid)

24
reactant, positions in Å
C -0.272 -1.288 0.960
C -1.432 -1.458 -0.018
C -1.181 -0.366 -1.061
C -0.756 0.830 -0.200
C -0.127 0.234 1.075
C -2.366 -0.080 -1.962
O 1.221 0.672 1.360
C 2.169 0.487 0.430
C 3.483 1.046 0.895
O 1.982 -0.034 -0.641
H -0.438 -1.756 1.929
H 0.635 -1.705 0.526
H -1.481 -2.457 -0.450
H -2.385 -1.266 0.484
H -0.323 -0.669 -1.663
H -0.070 1.498 -0.718
H -1.638 1.411 0.077
H -0.660 0.594 1.952
H -2.144 0.725 -2.664
H -3.234 0.219 -1.373
H -2.641 -0.961 -2.544
H 4.280 0.659 0.270
H 3.655 0.799 1.939
H 3.451 2.131 0.808

24
transition state, 45.7 kcal/mol above the reactant
C -0.652 -1.031 1.182
C -1.434 -1.266 -0.109
C -1.170 0.023 -0.900
C -1.102 1.089 0.201
C -0.500 0.356 1.349
C -2.180 0.316 -1.990
O 1.430 0.883 0.904
C 2.207 -0.049 0.567
C 3.640 0.284 0.250
O 1.857 -1.266 0.470
H -0.792 -1.654 2.057
H 0.573 -1.242 0.860
H -1.107 -2.154 -0.649
H -2.505 -1.371 0.090
H -0.171 -0.054 -1.339
H -0.575 2.000 -0.065
H -2.122 1.356 0.511
H -0.316 0.835 2.298
H -1.950 1.250 -2.503
H -3.184 0.400 -1.572
H -2.194 -0.479 -2.736
H 3.894 -0.125 -0.725
H 4.286 -0.192 0.987
H 3.793 1.358 0.264

24
product, +7.8 kcal/mol relative to the reactant
C -1.067 -1.157 1.406
C -1.503 -1.376 -0.019
C -1.308 0.012 -0.663
C -1.367 1.000 0.518
C -0.993 0.146 1.698
C -2.283 0.320 -1.784
O 1.940 1.429 0.224
C 2.547 0.388 0.207
C 3.924 0.196 -0.352
O 2.041 -0.763 0.681
H -0.891 -1.961 2.108
H 1.140 -0.582 1.005
H -0.935 -2.156 -0.529
H -2.556 -1.678 -0.046
H -0.289 0.050 -1.057
H -0.697 1.848 0.379
H -2.382 1.392 0.652
H -0.745 0.548 2.671
H -2.104 1.312 -2.197
H -3.311 0.289 -1.417
H -2.194 -0.404 -2.594
H 3.853 -0.389 -1.267
H 4.538 -0.362 0.349
H 4.367 1.161 -0.569

Changing bonds at start, saddle and product (Å; atoms numbered as listed): C1-H12 1.09, 1.28, 2.32; C5-O7 1.45, 2.05, 3.52; O10-H12 2.44, 1.34, 0.97


C=C1CN1C(C)(Br)CO → Br.C=C(CO)N1CC1=C (loss of hydrogen bromide)

19
reactant, positions in Å
C -0.057 1.492 -2.451
C -0.313 1.438 -1.156
C -1.132 1.705 0.016
N 0.102 0.874 0.041
C 0.113 -0.520 0.320
C 1.325 -1.173 -0.300
Br -1.506 -1.483 -0.450
C 0.012 -0.710 1.830
O 0.024 -2.054 2.230
H 0.773 0.950 -2.878
H -0.675 2.094 -3.098
H -2.076 1.175 0.084
H -1.056 2.639 0.552
H 2.216 -0.675 0.086
H 1.300 -1.069 -1.382
H 1.360 -2.225 -0.036
H -0.875 -0.181 2.190
H 0.895 -0.245 2.268
H -0.750 -2.476 1.842

19
transition state, 29.9 kcal/mol above the reactant
C 0.100 1.319 -2.555
C -0.194 1.370 -1.270
C -1.081 1.649 -0.139
N 0.267 1.034 -0.006
C 0.621 -0.144 0.530
C 1.176 -1.167 -0.225
Br -1.774 -2.196 -0.287
C 0.202 -0.363 1.960
O 0.249 -1.703 2.345
H 1.030 0.896 -2.900
H -0.598 1.709 -3.277
H -1.917 0.974 0.010
H -1.166 2.653 0.251
H 1.666 -1.966 0.312
H 1.516 -0.943 -1.225
H -0.053 -1.665 -0.360
H -0.797 0.067 2.084
H 0.886 0.196 2.600
H -0.453 -2.161 1.858

19
product, +20.7 kcal/mol relative to the reactant
C 0.407 1.413 -2.502
C 0.010 1.445 -1.243
C -1.008 1.622 -0.219
N 0.385 1.144 0.057
C 0.624 -0.173 0.494
C 1.197 -1.109 -0.269
Br -2.285 -2.273 -0.035
C 0.231 -0.379 1.933
O 0.367 -1.708 2.376
H 1.396 1.069 -2.767
H -0.250 1.760 -3.283
H -1.799 0.881 -0.177
H -1.237 2.597 0.184
H 1.442 -2.068 0.162
H 1.470 -0.905 -1.293
H -0.985 -1.769 -0.371
H -0.792 -0.014 2.072
H 0.878 0.235 2.559
H -0.372 -2.214 2.027

Bond lengths, start to saddle to product (Å; atoms in order): C5-Br7 2.04, 3.26, 3.63; C6-H16 1.09, 1.33, 2.28; Br7-H16 2.99, 1.80, 1.43